Loss of methane, calculated reaction energy (electronic energies, gas phase; products apart; closed-shell steps only; machine-learned potential)

(reaction energy; kJ/mol)
- CCC(C)N/C(C)=N/N → C.CCC(C)NC#[N+][NH-]: 201 ± 3
- C/C(=N\[C@H](C)Cl)[C@@H](C)O → C.C=C(/N=C\Cl)C(C)O: 104 ± 3
- C[Si@H](O)OC[C@@](C)([SiH3])CO → C.C[C@@]1([SiH3])CO[Si@@H](O)[C@H]1O: 50 ± 3
- C/N=C(/NC)C(C)CS → C.C=N/C(=C/CS)NC: 111 ± 3
- CC1CNN=C1F → C.FC1=CCN=N1: 91 ± 2
- CC(=O)NC1CCC1 → C.O=C=NC1CCC1: 63 ± 2
- C[C@H](N)[C@H](C)CN → C.CC(C=N)CN: 65 ± 2
- C=C[C@H](O)[C@](C)(O)CC → C.C=CC(O)C(=O)CC: 33 ± 2
- COC[C@H]1CC[C@@H]1NC(C)=O → C.COC[C@H]1CC[C@@H]1N=C=O: 64 ± 3
- CC(O)C1(C#N)CC1 → C.N#CC1(C=O)CC1: 49 ± 2
- CC(C)OC(C)S → C.CC(C)OC=S: 32 ± 2
- CC(=O)CC1CCC1 → C.O=C=CC1CCC1: 108 ± 1
- CC(S)C(C)(C)NS → C.CC(C)(C=S)NS: 81 ± 2
- C[Si](C)(C)[C@H]1CC[C@@H]1S → C.C[Si](C)=C1CCC1S: 213 ± 3
- CC(=N)C(C)=C=C1CC1 → C.CC(=C=C1CC1)C#N: 33 ± 3
- CP(C)C1CCC1 → C.CP1[C@@H]2C[C@H]1C2: 146 ± 2